Computed reactions, easiest found (electronic energies, gas phase; reactants and products apart; closed-shell steps only; from a machine-learned potential)

O=C(CO)OCCF
  C=CF.O=C(O)CO   ΔE +14.5 ± 0.6 kcal/mol, barrier 58.6 ± 0.6 kcal/mol
  OC1(OCCF)CO1   ΔE +34.4 ± 0.6 kcal/mol, barrier 58.9 ± 0.6 kcal/mol
  C=O.OCCF.[C-]#[O+]   ΔE +35.5 ± 0.6 kcal/mol, barrier 62.0 ± 0.6 kcal/mol
  C=COC(=O)CO.F   ΔE +12.1 ± 0.6 kcal/mol, barrier 70.8 ± 0.6 kcal/mol
  O/C=C(/O)OCCF   ΔE +28.9 ± 0.6 kcal/mol, barrier 78.5 ± 0.6 kcal/mol
  O=CCF.O[C]CO   ΔE +82.5 ± 0.6 kcal/mol, barrier 106.2 ± 0.6 kcal/mol

S=C1SCC2CCC1=C2Br
  C=S.S=C=C1CCC=C1Br   ΔE +13.0 ± 0.7 kcal/mol, barrier 24.8 ± 0.7 kcal/mol

CC1=CNCO1.O/C=N\C1CS1
  C[C@]1([C@H](O)N[C@@H]2CS2)C=NCO1   ΔE -22.3 ± 0.8 kcal/mol, barrier 31.8 ± 0.8 kcal/mol

FC1=CCC12CO2
  C=C/C(F)=C1\CO1   ΔE +1.8 ± 0.5 kcal/mol, barrier 37.4 ± 0.6 kcal/mol
  OCC1=CC=C1F   ΔE +24.8 ± 0.5 kcal/mol, barrier 67.9 ± 0.5 kcal/mol
  COC1=CC=C1F   ΔE +34.1 ± 0.5 kcal/mol, barrier 80.7 ± 0.6 kcal/mol

Cc1n[nH]oc1=O.S=C(Br)C1CO1
  Br.Cc1nn(C(=S)C2CO2)oc1=O   ΔE -4.0 ± 0.9 kcal/mol, barrier 22.6 ± 0.9 kcal/mol
  CC1=NNOC1(O)S/C(Br)=C1\CO1   ΔE +17.3 ± 0.9 kcal/mol, barrier 39.1 ± 0.9 kcal/mol
  C1CO1.Cc1nn(C(=S)Br)oc1=O   ΔE +6.7 ± 0.9 kcal/mol, barrier 82.2 ± 0.9 kcal/mol

COC(Br)C#N
  COC1N=C1Br   ΔE +34.4 ± 0.4 kcal/mol, barrier 55.9 ± 0.4 kcal/mol
  COC=C=NBr   ΔE +42.0 ± 0.4 kcal/mol, barrier 56.3 ± 2.1 kcal/mol
  C=O.N=C=CBr   ΔE +35.9 ± 0.4 kcal/mol, barrier 68.1 ± 0.4 kcal/mol
  CBr.N#CC=O   ΔE +8.4 ± 0.4 kcal/mol, barrier 73.2 ± 0.6 kcal/mol
  BrC1[C]NCO1   ΔE +26.9 ± 0.4 kcal/mol, barrier 83.2 ± 0.4 kcal/mol

CC(C)(Br)C1(C)CC1
  Br.C=C(C)C1(C)CC1   ΔE +22.0 ± 0.6 kcal/mol, barrier 38.3 ± 0.6 kcal/mol
  C=C(C)C(C)(Br)CC   ΔE -6.2 ± 0.6 kcal/mol, barrier 89.4 ± 0.6 kcal/mol

O=CN1[C@H]2CSC[C@H]21
  O/C=N\C1C=CSC1   ΔE -5.1 ± 0.6 kcal/mol, barrier 42.0 ± 0.6 kcal/mol
  O=C=NC1CCSC1   ΔE -26.5 ± 0.6 kcal/mol, barrier 57.0 ± 2.1 kcal/mol
  O=CC1CSCC=N1   ΔE -2.3 ± 0.6 kcal/mol, barrier 72.2 ± 0.6 kcal/mol

C[C@]12CO[C@@]1(C)CC(=S)N2
  C[C@]12CO[C@@]1(C)CC(S)=N2   ΔE +8.9 ± 0.7 kcal/mol, barrier 39.5 ± 0.7 kcal/mol
  CC1=CC(=S)NC1(C)CO   ΔE -10.9 ± 0.7 kcal/mol, barrier 58.2 ± 0.7 kcal/mol
  C=C1CC(=S)NC1(C)CO   ΔE -2.8 ± 0.7 kcal/mol, barrier 63.7 ± 0.7 kcal/mol
  C[C@]12CO[C@@]1(C)C=C(S)N2   ΔE +18.9 ± 0.7 kcal/mol, barrier 63.8 ± 0.7 kcal/mol
  C=O.CC1=C(C)NC(=S)C1   ΔE +12.4 ± 0.7 kcal/mol, barrier 64.1 ± 0.7 kcal/mol
  C=C(S)NC1(C)COC1=C   ΔE +39.3 ± 0.7 kcal/mol, barrier 71.9 ± 0.8 kcal/mol
  C[C@]12CO[C@@]1(C)C=C([S-])[NH2+]2   ΔE +33.4 ± 0.7 kcal/mol, barrier 80.5 ± 0.7 kcal/mol
  COC1(C)CC(=S)N=C1C   ΔE +9.4 ± 0.7 kcal/mol, barrier 95.0 ± 0.7 kcal/mol

COSC(=O)CC1CS1
  C=CCSC(=O)SOC   ΔE +1.0 ± 0.6 kcal/mol, barrier 54.0 ± 0.6 kcal/mol
  COSC(=O)/C=C/CS   ΔE +2.1 ± 0.6 kcal/mol, barrier 56.1 ± 0.6 kcal/mol
  COSC(=O)C/C=C/S   ΔE +3.1 ± 0.6 kcal/mol, barrier 57.3 ± 2.1 kcal/mol
  C=O.OC(=S)CC1CS1   ΔE +4.8 ± 0.6 kcal/mol, barrier 60.7 ± 0.7 kcal/mol
  COS/C(O)=C/C1CS1   ΔE +14.2 ± 0.6 kcal/mol, barrier 69.8 ± 0.6 kcal/mol

C1=CC2N=C2C1.CC(=O)SN=O
  C=C(O[C@H]1CC2=N[C@H]2C1)SN=O   ΔE -0.8 ± 0.8 kcal/mol, barrier 39.3 ± 0.8 kcal/mol

CC[C@H](C)[C@]1(Cl)CN1
  CCC(C)C1=NC1.Cl   ΔE +22.3 ± 0.6 kcal/mol, barrier 41.2 ± 0.6 kcal/mol
  CCC(C)C(=N)CCl   ΔE -16.0 ± 0.6 kcal/mol, barrier 54.4 ± 0.6 kcal/mol
  CCC(C)/C(Cl)=N/C   ΔE -16.9 ± 0.6 kcal/mol, barrier 62.5 ± 0.6 kcal/mol
  CCCC.ClC1=NC1   ΔE +35.4 ± 0.6 kcal/mol, barrier 105.5 ± 0.6 kcal/mol